Loss of hydrogen chloride: 4 computed examples (electronic energies, gas phase; products apart; closed-shell steps only)

barrier, reaction energy in eV
N=C(S)Cl>>Cl.N=C=S  1.42 ± 0.01  -0.05 ± 0.01
C/C=C(\C)C(C)Cl>>C=C/C(C)=C\C.Cl  2.28 ± 0.02  +0.76 ± 0.02
C[C@@H]1N=N[C@H]1Cl>>CC1=NN=C1.Cl  3.11 ± 0.02  +1.61 ± 0.02
CC(=O)O[SiH2]CCl>>C=[SiH]OC(C)=O.Cl  3.42 ± 0.09  +1.68 ± 0.02